Isomers by computed energy, eV (electronic energies, gas phase; best shapes found; machine-learned potential)

CC[C@]1(C)OCC[C@H]1C < C[C@@H]1[C@@H](C)[C@@](C)(O)[C@H]1C < C=C[C@@H](C)[C@@](C)(O)CC < CC[C@]1(C)O[C@H](C)[C@H]1C
0.00, 0.35 ± 0.02, 0.40 ± 0.02, 0.51 ± 0.02

---

C/C(C(=N)N)=C(\S)CO < C/C(=C(\S)C=O)C(N)N < C[C@@]1(/C(S)=C\O)N[C@H]1N < CC1=C(S)CONC1N
0.00, 0.30 ± 0.03, 0.82 ± 0.03, 1.61 ± 0.03

---

C=C1C(=O)CCC(=O)C1(F)F < C#CC(=O)CCC(=O)C(F)F < C#CC1=CCC(O)(C(F)F)O1 < C#CC1(O)CC=C(C(F)F)O1 < C#CC1(O)CCC(=C(F)F)O1
0.00, 1.50 ± 0.03, 1.53 ± 0.03, 1.81 ± 0.03, 2.13 ± 0.03

---

O=NOC(=O)CCC(=O)C1CO1 < O=C(CCC(=O)[N+](=O)[O-])C1CO1 < O=C1CCC(=O)[N+](=O)OC1C[O-]
0.00, 0.50 ± 0.04, 2.40 ± 0.09